Computed reactions, easiest found (gas phase, no zero-point energy; reactants and products apart; closed-shell steps only; from a machine-learned potential)

From c1cc(C2CC2)oc1C1CC1

| product | barrier (kcal/mol) | reaction energy (kcal/mol) |
|---|---|---|
| C/C=C/c1ccc(C2CC2)o1 | 62.1 ± 2.1 | -10.3 ± 0.4 |
| O/C(=C\C=C=C1CC1)C1CC1 | 90.6 ± 0.5 | +45.3 ± 0.4 |
| CC/C=C1\C=C=C(C2CC2)O1 | 136.3 ± 0.6 | +48.8 ± 0.5 |

From CC1=C(O)C1.O=C(F)C1=NN(S)S1

| product | barrier (kcal/mol) | reaction energy (kcal/mol) |
|---|---|---|
| C[C@]1([C@](O)(F)C2=NN(S)S2)CC1=O | 16.8 ± 0.9 | -28.9 ± 0.9 |
| C[C@]1([C@]2(C(=O)F)NN(S)S2)CC1=O | 17.8 ± 0.9 | -32.2 ± 0.9 |
| C[C@]1([C@](O)(F)C2=NN(S)S2)C=C1O | 19.1 ± 1.0 | -10.4 ± 0.9 |
| C=C(C)C(=O)C(=O)C1=NN(S)S1.F | 19.9 ± 0.9 | -42.2 ± 0.9 |